Computed reactions and their energies (electronic energies, gas phase; reactants and products apart; closed-shell steps only; ±3 kJ/mol)

Reactions of C=[N+]=[N-].COC(=O)CS(=O)(=O)Cl
- COC1(CS(=O)(=O)Cl)N=NCO1: reaction energy -32 kJ/mol  ([3+2] cycloaddition)
- C#[N+][N-]C(O)(CS(=O)(=O)Cl)OC: reaction energy 106 kJ/mol  (addition)
- C=O.COC(=O)CS(=O)Cl.N#N: reaction energy -183 kJ/mol  (loss of formaldehyde)

* * *

Reactions of CSCC(=O)N(C)CSC
- C=C(O)N(C)CSC.C=S: reaction energy 212 kJ/mol
- CS/C=C(/O)N(C)CSC: reaction energy 108 kJ/mol  ([1,3] hydrogen shift)
- C=S.CSCC(=O)N(C)C: reaction energy 118 kJ/mol
- C=NCSC.CSCC=O: reaction energy 166 kJ/mol
- CSCN(C)CC(=O)SC: reaction energy 50 kJ/mol
- CCSN(C)C(=O)CSC: reaction energy 28 kJ/mol

* * *

Reactions of CC(C)(C)CS(=O)(=O)Cl.F
- CC(C)(C)CS(=O)(O)(F)Cl: reaction energy 119 kJ/mol  (addition)
- CC(C)(C)CS(=O)(=O)F.Cl: reaction energy -26 kJ/mol

* * *

Reactions of C=NC1=CNCC1([SiH3])N[SiH3]
- C/N=C1\[C@H]2NC[C@]1([SiH3])N[SiH2]2: reaction energy -52 kJ/mol
- C=NC1=C([SiH3])CN=C1.N[SiH3]: reaction energy 5 kJ/mol
- C=NC1=C(N[SiH3])CN=C1.[SiH4]: reaction energy 32 kJ/mol
- C=NC1=C([SiH3])CNC1.N=[SiH2]: reaction energy 147 kJ/mol
- C=N[C@]12CNC[C@@]1(N[SiH3])[SiH2]2: reaction energy 48 kJ/mol
- [SiH3]C12CNCC1=NC[SiH2]N2: reaction energy -102 kJ/mol
- CN=C=CNC/C([SiH3])=N\[SiH3]: reaction energy 115 kJ/mol

* * *

Reactions of CC(=O)N(C)CN(C)C
- C=C(O)N(C)CN(C)C: reaction energy 107 kJ/mol  ([1,3] hydrogen shift)
- C=C([O-])[NH+](C)CN(C)C: reaction energy 167 kJ/mol  ([1,3] hydrogen shift)
- C=NC(C)=O.CN(C)C: reaction energy 119 kJ/mol
- C=NC.CC(=O)N(C)C: reaction energy 74 kJ/mol
- C=NCN(C)C.CC=O: reaction energy 162 kJ/mol  (loss of acetaldehyde)
- C/N=C/N(C)C.C[C]O: reaction energy 321 kJ/mol

* * *

Reactions of CC(=O)NCS(=O)(=O)Cl.O=COO
- CC(=O)NCS(=O)(O)(Cl)OOC=O: reaction energy 149 kJ/mol  (addition)
- CC(=O)NC=S(=O)(Cl)OC(O)OO: reaction energy 210 kJ/mol  (addition)

* * *

Reactions of C=CC(=C)OC.O=S(=O)(Cl)CCO
- C=C(OC)C(C)OS(=O)(Cl)=CCO: reaction energy 131 kJ/mol  (addition)
- C=C(OC)C1COS1(=O)(Cl)CCO: reaction energy 119 kJ/mol  ([2+2] cycloaddition)
- C=CC(=C)OCS(=O)(O)(Cl)CCO: reaction energy 187 kJ/mol  (addition)

* * *

Reactions of C=CC=C.O=S(=O)(Cl)CCO
- C=CC(C)OCCS(=O)(=O)Cl: reaction energy -56 kJ/mol  (addition)
- C=CC(CCl)S(=O)(=O)CCO: reaction energy -70 kJ/mol